Computed activation energies (gas phase, no zero-point energy; relative to separate molecules)

From C=CCC[Si](C)(C)Cl.O=[O+][O-]

| product | barrier (kJ/mol) |
|---|---|
| C[Si](C)(Cl)CCC1COOO1 | 14 ± 3 |
| C=CCC[Si](C)(Cl)OOOC | 122 ± 9 |
| C=C(CC[Si](C)(C)Cl)OOO | 125 ± 9 |
| C=CCCOOO[Si](C)(C)Cl | 129 ± 9 |
| C[Si](C)(Cl)CC/C=C/OOO | 137 ± 9 |